Loss of methane, calculated barrier and reaction energy (gas phase, no zero-point energy; products apart; closed-shell steps only; machine-learned potential)

barrier, reaction energy in kJ/mol
- CC1=C(OC(=O)Cl)C(C)CN1 → C.CC1=NCC=C1OC(=O)Cl: 333 ± 3, +44 ± 3
- CC1CN=C(ON)N1 → C.NOC1=NCC=N1: 372 ± 9, +73 ± 2
- CC(=C=CO)C(C)(P)ON → C.CC(P)(C#CC=O)ON: 349 ± 3, +67 ± 3
- C=NCC(C)(S)CC → C.C=NCC(=S)CC: 371 ± 9, +79 ± 2
- C[C@H]1CC[C@](F)(S)[C@@H](C)N1 → C.C[C@H]1N=CCC[C@]1(F)S: 460 ± 3, +74 ± 3
- CCC(C)(NC)OCCl → C.CC/C(=N\C)OCCl: 399 ± 3, +34 ± 3